Computed reactions, easiest found (gas phase, electronic energies; products apart)

Reactant: NCN(OC=O)C1CCN=N1
Product: N/C=N\C1CCN=N1.O=CO
Reaction energy: -146 ± 3 kJ/mol
Barrier: 171 ± 3 kJ/mol

Reactant: NCN(OC=O)C1CCN=N1
Product: NCN([O-])C1CC[N+](C=O)=N1
Reaction energy: +71 ± 3 kJ/mol
Barrier: 181 ± 3 kJ/mol

Reactant: NCN(OC=O)C1CCN=N1
Product: NC/N=C1\CCN=N1.O=CO
Reaction energy: -108 ± 3 kJ/mol
Barrier: 191 ± 3 kJ/mol

Reactant: NCN(OC=O)C1CCN=N1
Product: NC/N=C1/CCN=N1.O=CO
Reaction energy: -108 ± 3 kJ/mol
Barrier: 229 ± 3 kJ/mol

Reactant: NCN(OC=O)C1CCN=N1
Product: C1=NNCC1.N/C=N\OC=O
Reaction energy: -4 ± 3 kJ/mol
Barrier: 246 ± 3 kJ/mol

Reactant: C[C@H]1C=C(N(C)N)[C@@H]1C
Product: C/C=C(/C=C/C)N(C)N
Reaction energy: -2 ± 3 kJ/mol
Barrier: 146 ± 3 kJ/mol

Reactant: C[C@H]1C=C(N(C)N)[C@@H]1C
Product: C/C=C\C(=C/C)N(C)N
Reaction energy: -9 ± 3 kJ/mol
Barrier: 189 ± 3 kJ/mol

Reactant: C[C@H]1C=C(N(C)N)[C@@H]1C
Product: C=NC1=C[C@H](C)[C@H]1C.N
Reaction energy: -25 ± 3 kJ/mol
Barrier: 308 ± 3 kJ/mol

Reactant: C[C@H]1C=C(N(C)N)[C@@H]1C
Product: C#CN(C)N.C/C=C/C
Reaction energy: +171 ± 3 kJ/mol
Barrier: 345 ± 9 kJ/mol